[1,3] hydrogen shift: 18 computed examples (gas phase, electronic energies; closed-shell steps only; machine-learned potential)

barrier in kJ/mol
- C[Si](C)(C)O/C=C/C(N)=O → C[Si](C)(C)OC=C=C(N)O: 289 ± 3
- CCN(C)C1(C)CO1 → CC[NH+](C)C1(C)[CH-]O1: 277 ± 2
- C[Si](C)(C)O/C=C/N → C[Si](C)(C)O/[C-]=C/[NH3+]: 266 ± 2
- CC(C)=NC1CC(=O)O1 → C=C(C)NC1CC(=O)O1: 276 ± 3
- COC1(OC(C)=O)CN1C → C=C(O)OC1(OC)CN1C: 310 ± 3
- C[Si](C)(C)O/C=C/CN → C[Si](C)(C)O/C=[C-]/C[NH3+]: 301 ± 3
- CCC1C(=O)CNC1=S → CCC1=C(S)NCC1=O: 239 ± 3
- N=C[C@H](O)/C=N/[C@H](O)F → N/C=C(O)\C=N\C(O)F: 235 ± 3
- CC(=S)NC(C)P → C/C(S)=N\C(C)P: 160 ± 2
- C[C@H](Br)C[C@@H](C)N=S → C/C(CC(C)Br)=N\S: 230 ± 9
- N/C([O-])=C\F → [NH-]/C(O)=C\F: 154 ± 1
- CCC(=O)/C(N)=N\C → CCC(=O)C(=N)NC: 195 ± 2
- NC(=O)O/C(CC=S)=C(/N)Br → N=C(O)O/C(CC=S)=C(/N)Br: 228 ± 3
- C=C(NS)C(Br)=C=S → C/C(=N/S)C(Br)=C=S: 238 ± 2
- N[C@H]1NO[C@@H]2CCN12 → [NH3+][C@H]1[N-]O[C@@H]2CCN12: 221 ± 2
- C=C(O)/C=N/CCO → CC(=O)/C=N/CCO: 292 ± 2
- CCC(F)=C=CP → CC/C(F)=C/C=P: 191 ± 2
- CC1N(C(=O)S)OC1(C)C → CC1N(C(O)=S)OC1(C)C: 134 ± 3